Isomers by computed energy, kcal/mol (gas phase, electronic energies; best shapes found; from a machine-learned potential)

CS(=O)/[O+]=C(/O)CC(=O)O < CS(=O)(=O)C(=O)CC(O)=[OH+] < C=S1(=O)OC1(O)CC(O)=[OH+]
0.0, 17.5 ± 0.7, 79.9 ± 0.7

---

C=CC1CC(=C)O1 < C=C=CC/C=C/O < C#CCC(O)C=C < C[C@H]1C=C=C[C@H]1O
0.0, 6.0 ± 0.3, 8.3 ± 0.3, 38.3 ± 0.3

---

O=C(O)OCN=C=CF < O=C(F)OCN=C=CO < C#CN(O)COC(=O)F < C#CN(CO)OC(=O)F < C#CN1COC(O)(F)O1
0.0, 3.9 ± 0.6, 46.9 ± 0.6, 49.6 ± 0.6, 51.6 ± 0.6

---

O=C1CNC2(C=N2)O1 < N=CC(=O)OC1C=N1 < N=CC(=O)OC1=NC1 < O=C=CNNC=C=O < N=CC(=O)OC1=CN1 < O=C1C[N-][N+]2=C(C2)O1 < O=C1CNN2C=C2O1
0.0, 14.0 ± 0.6, 19.3 ± 0.6, 39.7 ± 0.6, 53.4 ± 0.6, 60.4 ± 0.6, 64.0 ± 0.6

---

CC1CSC(=N)N1P < CC(CS)N(P)C#N < CC(CS)N([PH-])C#[NH+]
0.0, 17.0 ± 0.6, 61.5 ± 2.1

---

CNC(N)(S)C(C)=O < CNC(=[NH2+])C(C)(O)[S-] < C[NH2+]C(N)([S-])C(C)=O < CNC([NH3+])([S-])C(C)=O
0.0, 1.8 ± 0.6, 7.7 ± 0.6, 13.0 ± 0.6